Easiest reactions found, calculated (electronic energies, gas phase; products apart; machine-learned potential, ±3 kJ/mol)

Start: CC/C(CSC)=N/C

| product | barrier (kJ/mol) | reaction energy (kJ/mol) | kind |
|---|---|---|---|
| C=C(CC)NC.C=S | 198 | 117 |  |
| C=NC(=C)CC.CS | 254 | 97 | loss of methanethiol |
| C/C=C(\CSC)NC | 272 | 4 | [1,3] hydrogen shift |

Start: C=C[C@H]1CN(C)O[C@@]1(N)Cl

| product | barrier (kJ/mol) | reaction energy (kJ/mol) | kind |
|---|---|---|---|
| C=CC1CN(C)OC1=N.Cl | 50 | 48 | loss of hydrogen chloride |
| C=C[C@@H](CN=C)[C@@](N)(O)Cl | 227 | -124 |  |
| C=CC(CN(C)O)C(=N)Cl | 235 | 38 |  |